Calculated barriers for different R in [R]NC(=S)NCCO ([1,3] hydrogen shift) (gas phase, no zero-point energy; lowest routes found; ±0.03 eV)

R = methyl: CNC(=S)NCCO → C/N=C(/S)NCCO

R,barrier relative to R = H / eV,reaction energy / eV
chloro,-0.39,0.37
dimethylamino,-0.18,0.66
methyl,-0.06,0.81
aminomethyl,-0.02,0.81
H,0.00,0.65
allyl,0.06,0.83
(R = H: 1.74 eV)